Calculated relative energies of isomers, kcal/mol (gas phase, electronic energies; best shapes found; machine-learned potential, ±0.6 kcal/mol)

isomer,energy
CS(=O)(=O)CC(=O)Br,0
CS(=O)(O)=CC(=O)Br,27
C=S(C)(=O)OC(=O)Br,43
C=S(=O)(O)CC(=O)Br,46

---

isomer,energy
OC(Cl)C1=NCC=CO1,0
O[C@H](Cl)[C@@]12NC=C[C@@H]1O2,13
O/C(Cl)=C1/NCC=CO1,17

---

isomer,energy
CC(=O)/C=C/C(Br)C=O,0
C/C(=C/C=C\Br)OC=O,0
CC(=O)/C=C/C(Br)=C\O,3
C/C(O)=C/C=C(/Br)C=O,4
CC(=O)/C=C/C=C\OBr,38

---

isomer,energy
CC(=O)CC/C=C(/C=O)C(C)C,0
CC(=O)C/C=C/C(C=O)C(C)C,5
C/C(O)=C/C=C/C(C=O)C(C)C,10
CC(=O)/C=C\[C@H]1[C@@H](O)[C@@H]1C(C)C,19

---

isomer,energy
C#C/C=C(/F)CF,0
C=C=C/C(F)=C/F,2
C=C(F)C=C=CF,3

---

isomer,energy
FC(F)(F)O/C=C/c1ccoc1,0
O=CC1=CC(OC(F)(F)F)C=C1,2
O=CC=C=C/C=C/OC(F)(F)F,30
C#CC(/C=C/OC(F)(F)F)=C/O,36
C#CC(C=O)/C=C/OC(F)(F)F,37